Addition: 15 computed examples (gas phase, no zero-point energy; relative to separate molecules; closed-shell steps only)

barrier, reaction energy in eV
- C/C(BN)=C\N.S=NC1CSC1 → C=C(BN)C(N)SNC1CSC1: 0.07 ± 0.04, -1.28 ± 0.04
- BC1CC1.C/C=C(\Cl)CN → C[C@H](BC1CC1)[C@H](Cl)CN: 0.25 ± 0.03, -1.32 ± 0.03
- O=C=C(O)C=O.O=NC1=CC1 → O=C=C(C=O)OC1C/C1=N/O: 0.96 ± 0.03, -1.92 ± 0.03
- N=C(N)C(N)=O.O=C=C1CP1 → N=C(N)C(=N)OC(=O)C1CP1: 1.04 ± 0.03, -0.88 ± 0.03
- N=C(N)C(N)=O.O=C=C1CP1 → NC(=O)C(N)(N)C(=O)C1=PC1: 1.16 ± 0.03, -0.32 ± 0.03
- B1C=COC1.C/N=C/C#CN → CN=C=C=C(N)C1CBCO1: 1.41 ± 0.03, -0.56 ± 0.03
- C=N/C(C)=C\S.Cc1ocnc1C#N → C=N/C(C)=C\SC1(C)OCN=C1C#N: 1.57 ± 0.10, -0.02 ± 0.04
- C=C(CN)NP.CC=C=C(F)Cl → C/C=C\C(F)(Cl)C/C(CN)=N\P: 1.67 ± 0.04, -1.72 ± 0.04
- C1=CO[SiH2]C1.C=C=CCCC → CCCC#CCC1CO[SiH2]C1: 1.70 ± 0.03, -1.05 ± 0.03
- C=C(N)C(N)O.OC#CCCS → N=C(C/C(=C/O)CCS)C(N)O: 1.75 ± 0.04, -2.05 ± 0.04
- N#CCCS.O=C1CC=CN1 → N=C(CCS)C1C=NC(=O)C1: 1.91 ± 0.03, +0.04 ± 0.03
- O=C(Br)CNO.O=C(F)CO → O/C=C(/F)OC(O)(Br)CNO: 2.02 ± 0.03, +0.79 ± 0.03
- O=CC1=[PH]=C1.O=NCC1CN1 → O=NC[C@]1([C@@H]2P/C2=C/O)CN1: 2.07 ± 0.03, -1.47 ± 0.03
- C/N=C/C(=O)F.O=COC=O → C=NC(OCOC=O)C(=O)F: 2.14 ± 0.03, +0.12 ± 0.03
- BrC#CC1NO1.OC1=C[C]SC1 → Br/C=C(/OC1=C[C]SC1)C1NO1: 2.25 ± 0.04, -1.47 ± 0.04